Loss of hydrogen: 12 computed examples (gas phase, electronic energies; products apart; closed-shell steps only)

(reaction energy, barrier; kJ/mol)
CC(C)(O)/C(P)=C/S>>CC(C)(O)C(=P)C=S.[H][H]  +140 ± 2  183 ± 2
CC(C)(CO)C1OCO1>>CC(C)(C=O)C1OCO1.[H][H]  +111 ± 2  385 ± 2
CNC(S)CBr>>CNC(=S)CBr.[H][H]  +55 ± 2  313 ± 2
CNC(O)ON>>CNC(=O)ON.[H][H]  +6 ± 2  296 ± 2
CCO/C(N)=C/N>>CCOC(=N)C=N.[H][H]  +87 ± 2  306 ± 2
CC(C)(CS)CCS>>CC(C)(CS)CC=S.[H][H]  +137 ± 2  349 ± 2
O/C=C1/CNCN1>>O=CC1=NCNC1.[H][H]  +79 ± 2  285 ± 2
O=CC1=C(O)COCO1>>O=C=C1OCOCC1=O.[H][H]  +175 ± 2  258 ± 2
C=CC(S)=C=N>>C=CC(=S)C#N.[H][H]  +44 ± 2  230 ± 2
C[BH2-]O/C(OCCN)=[O+]\C>>C[BH-]1C[O+]=C(OCCN)O1.[H][H]  0 ± 3  312 ± 3
CNC(C)(F)[SiH2]O>>CN1[Si@@H](O)[C@]1(C)F.[H][H]  +129 ± 2  307 ± 2
CCC1(CC)[BH2-][NH2+]1>>CCC1(CC)BN1.[H][H]  +133 ± 2  210 ± 2